Computed reactant, transition state and product (gas phase, no zero-point energy; ±3 kJ/mol)

CC1=NPC(C)(O)CC1 → CC(=O)CC/C(C)=[NH+]\[PH-]

Start (Å)
C 0.00 -1.12 2.78
C -0.22 -0.93 1.31
N 0.36 -1.71 0.47
P -0.01 -1.43 -1.20
C 0.41 0.39 -1.19
C 0.37 0.99 -2.58
O 1.74 0.60 -0.71
C -0.60 1.07 -0.25
C -1.16 0.16 0.87
H 0.68 -1.96 2.95
H 0.41 -0.21 3.22
H -0.95 -1.31 3.27
H 1.22 -1.87 -1.73
H 1.11 0.51 -3.22
H 0.61 2.05 -2.52
H -0.62 0.87 -3.02
H 1.89 0.01 0.04
H -0.08 1.93 0.19
H -1.44 1.45 -0.83
H -1.49 0.76 1.72
H -2.04 -0.36 0.47

Saddle point (Å), 207 kJ/mol above the start
C 0.41 -0.58 2.54
C -0.27 -0.90 1.26
N 0.34 -1.63 0.37
P -0.26 -1.49 -1.30
C 0.39 0.35 -1.05
C 0.50 1.06 -2.39
O 1.57 0.27 -0.38
C -0.76 0.94 -0.19
C -1.42 -0.08 0.82
H 1.31 -1.18 2.67
H 0.68 0.48 2.51
H -0.27 -0.73 3.38
H 0.94 -2.00 -1.85
H 1.29 0.59 -2.98
H 0.79 2.10 -2.21
H -0.43 1.05 -2.95
H 1.35 -1.21 0.30
H -0.33 1.76 0.38
H -1.57 1.32 -0.82
H -1.92 0.42 1.64
H -2.15 -0.69 0.27

Product (Å), 80 kJ/mol from the start
C 1.02 -1.19 1.87
C -0.07 -1.14 0.85
N -0.24 -2.14 0.01
P -1.45 -2.37 -1.22
C 0.43 1.71 -0.39
C 0.77 2.50 -1.63
O 1.13 1.75 0.60
C -0.83 0.87 -0.46
C -1.03 -0.01 0.77
H 1.62 -2.09 1.76
H 1.66 -0.31 1.78
H 0.59 -1.18 2.87
H -0.96 -3.67 -1.49
H 1.58 3.19 -1.41
H -0.10 3.04 -1.99
H 1.08 1.81 -2.42
H 0.44 -2.89 0.11
H -1.67 1.55 -0.58
H -0.80 0.27 -1.37
H -0.95 0.60 1.67
H -2.04 -0.43 0.73

Changing bonds at start, saddle and product (Å; atoms numbered as listed): P4–C5 1.87, 1.96, 4.57; O7–H17 0.96, 1.64, 4.71; N3–H17 2.34, 1.09, 1.01